Calculated reactions, lowest barriers found (electronic energies, gas phase; reactants and products apart; machine-learned potential)

C#CCOC.C=CO

| product | barrier (eV) | reaction energy (eV) | kind |
|---|---|---|---|
| C=C(CC=O)COC | 1.09 ± 0.01 | -2.05 ± 0.01 | addition |
| COC=C=CCCO | 1.47 ± 0.01 | -1.07 ± 0.01 | addition |
| COC=C=CC(C)O | 1.52 ± 0.01 | -1.23 ± 0.01 | addition |

C1=CCC=C1.COCN(C)C

| product | barrier (eV) | reaction energy (eV) | kind |
|---|---|---|---|
| COCN(C)CC1C=CCC1 | 2.02 ± 0.03 | -0.81 ± 0.03 | addition |
| CN(C)COCC1C=CCC1 | 2.37 ± 0.09 | -0.93 ± 0.03 | addition |
| CO[C@@H]1CC=C[C@@H]1CN(C)C | 2.64 ± 0.03 | -0.70 ± 0.03 |  |

CCN(C)/N=C/F

| product | barrier (eV) | reaction energy (eV) | kind |
|---|---|---|---|
| CC[NH+](C)/N=[C-]/F | 2.01 ± 0.02 | +1.56 ± 0.02 | [1,3] hydrogen shift |

CN1OCC1F

| product | barrier (eV) | reaction energy (eV) | kind |
|---|---|---|---|
| C/N=C\F.C=O | 1.63 ± 0.09 | -1.19 ± 0.02 | retro-[2+2] cycloaddition |
| C/N=C/F.C=O | 1.65 ± 0.09 | -1.16 ± 0.02 | retro-[2+2] cycloaddition |
| CN1C=CO1.F | 2.11 ± 0.02 | +0.76 ± 0.02 | loss of hydrogen fluoride |
| CN(F)C1CO1 | 2.84 ± 0.02 | +0.65 ± 0.02 |  |
| CN1OC1CF | 3.26 ± 0.02 | -0.03 ± 0.02 |  |